Computed barriers and reaction energies (electronic energies, gas phase; products apart)

C=C=[C:1]=C(F)N=[C:2]=O>>C=C=[C:1]1C(F)=N[C:2]1=O
formed C1–C2
activation energy 124 ± 2 kJ/mol, ΔE = 22 ± 2 kJ/mol

O=[C:2]=NC(F)=C=C=[CH2:1]>>O=[C:2]1N=C(F)C#C[CH2:1]1
formed C1–C2
activation energy 155 ± 2 kJ/mol, ΔE = 76 ± 2 kJ/mol

C=C=C=[C:1](N=[C:3]=O)[F:2]>>C=C=C=[C:1]=N[C:3](=O)[F:2]
broken C1–F2; formed F2–C3
activation energy 190 ± 2 kJ/mol, ΔE = 33 ± 2 kJ/mol

O=C=[N:3][C:2](F)=C=C=[CH2:1]>>F[C:2]#CC#[CH:1].O=C=[NH:3]
broken C1–H4, C2–N3; formed N3–H4
activation energy 291 ± 2 kJ/mol, ΔE = 155 ± 2 kJ/mol

O=C=N[C:2](=C=C=[CH2:1])[F:3]>>O=C=N[C:2]#CC#[CH:1].[FH:3]
broken C1–H4, C2–F3; formed F3–H4
activation energy 318 ± 3 kJ/mol, ΔE = 77 ± 2 kJ/mol

* * *

COC(=O)[C:1](SC)([CH3:2])[Br:3]>>COC(=O)[C:1](SC)=[CH2:2].[BrH:3]
broken C1–Br3, C2–H4; formed Br3–H4
activation energy 163 ± 3 kJ/mol, ΔE = 77 ± 3 kJ/mol

COC(=O)[C:1](C)(S[CH3:3])[Br:2]>>CO/C([O-])=[C:1](/C)[S+]=[CH2:3].[BrH:2]
broken C1–Br2, C3–H4; formed Br2–H4
activation energy 188 ± 3 kJ/mol, ΔE = 187 ± 3 kJ/mol

CSC(C)(Br)[C:3](=O)[O:2][CH3:1]>>CSC(C)(Br)[CH:3]=O.[CH2:1]=[O:2]
broken C1–H4, O2–C3; formed C3–H4
activation energy 349 ± 3 kJ/mol, ΔE = 136 ± 3 kJ/mol

* * *

O[C@H:1]1C[C@:2]1(Cl)N=[S:3]>>O[CH:1]1C[C:2](Cl)=N[S:3]1
broken C1–C2; formed C1–S3
activation energy 59 ± 9 kJ/mol, ΔE = -208 ± 9 kJ/mol